Calculated reaction energies (electronic energies, gas phase; relative to separate molecules; products apart, ions in contact; closed-shell steps only)

From Cl[BH2-]C1=[O+]CCC1

| product | reaction energy (kJ/mol) |
|---|---|
| BC1=CCCO1.Cl | +120 ± 2 |
| Cl[BH2-]C1C=[O+]CC1 | +16 ± 2 |
| BCl.O=C1CCC1 | +49 ± 2 |

* * *

From CCO.N#CC[N+](=O)[O-]

| product | reaction energy (kJ/mol) |
|---|---|
| CCO[N+]([O-])(O)CC#N | +112 ± 3 |

* * *

From C=P.N#CCC1CO1

| product | reaction energy (kJ/mol) |
|---|---|
| CPN=C=CC1CO1 | -39 ± 2 |
| PCN=C=CC1CO1 | +28 ± 2 |
| C=PC(=N)CC1CO1 | -38 ± 2 |
| C=P/N=C/CC1CO1 | -56 ± 2 |

* * *

From O=C(Cc1ccncc1)O[O-]

| product | reaction energy (kJ/mol) |
|---|---|
| [O-]/C(=C/c1ccncc1)OO | -35 ± 3 |
| [O-]C1(Cc2ccncc2)OO1 | +36 ± 3 |
| C=C([O-])OOc1ccncc1 | +70 ± 3 |
| O=C([O-])OCc1ccncc1 | -316 ± 3 |
| O=C1COO1.[c-]1ccncc1 | +272 ± 3 |

* * *

From Br.N#CCc1ccc(C(F)(F)F)cc1

| product | reaction energy (kJ/mol) |
|---|---|
| N=C(Br)Cc1ccc(C(F)(F)F)cc1 | -27 ± 4 |
| N#CC[C@@]1(Br)C=C[C@@H](C(F)(F)F)C=C1 | +53 ± 4 |
| N#CCC1(Br)C=CC(C(F)(F)F)=CC1 | +51 ± 4 |
| N#CCC1=C[C@H](Br)[C@@H](C(F)(F)F)C=C1 | +50 ± 4 |
| N#CC[C@H]1C=CC(C(F)(F)F)=C[C@@H]1Br | +52 ± 4 |
| N#CCC1=CCC(Br)(C(F)(F)F)C=C1 | +55 ± 4 |
| FC(F)(F)c1ccc(C/C=N\Br)cc1 | +70 ± 4 |

* * *

From C=CC([SiH3])(Br)N(C)O

| product | reaction energy (kJ/mol) |
|---|---|
| C=C/C(Br)=N/C.O[SiH3] | -203 ± 2 |
| C=C/C(Br)=N\C.O[SiH3] | -176 ± 2 |
| C/C=C(\[SiH3])Br.C=NO | +46 ± 2 |
| C=CC([SiH3])(Br)N=C.O | -84 ± 2 |

* * *

From C[Si@H]1CO[C@@H](F)N(CO)O1

| product | reaction energy (kJ/mol) |
|---|---|
| C=O.C[Si@H]1CO[C@@H](F)NO1 | +89 ± 3 |
| CO[Si@H]1CO[C@@H](F)N1CO | -195 ± 3 |
| C[Si@H]1CO[C@](F)(NCO)O1 | -201 ± 3 |
| C.F[C@@H]1OC[Si@@H]2OCN1O2 | -33 ± 3 |
| C[Si-]1COC(F)[NH+](CO)O1 | +234 ± 3 |

* * *

From C#C[C@H]1O[C@H]1N.C=C1CC1(O)P

| product | reaction energy (kJ/mol) |
|---|---|
| C=C(CC1=C[C@@]1(O)P)[C@H]1O[C@H]1N | -156 ± 4 |
| C#C[C@H]1O[C@H]1N[C@]1(C)C[C@@]1(O)P | -139 ± 4 |

* * *

From C/C(=C/N)C1C=CCC1

| product | reaction energy (kJ/mol) |
|---|---|
| C[C@]12[C@H]3[C@H](CC[C@H]31)[C@H]2N | +56 ± 3 |

* * *

From O[SiH2]P.SC1=CC=CC1

| product | reaction energy (kJ/mol) |
|---|---|
| O[Si@H](P)[C@]1(S)C=CCC1 | -120 ± 3 |
| O[Si@H](P)[C@H]1C=C[C@H](S)C1 | -112 ± 3 |
| O[Si@H](P)[C@@H]1C=C[C@@H](S)C1 | -113 ± 3 |
| O[Si@H](P)[C@@]1(S)C=CCC1 | -115 ± 3 |
| O[SiH2]P[C@H]1C=C[C@H](S)C1 | -77 ± 3 |
| P[SiH2]O[C@H]1C=C[C@H](S)C1 | -33 ± 3 |
| P[SiH2]O[C@H]1C=CC[C@@H]1S | -34 ± 3 |

* * *

From C1=CCC=C1.N#CCCF

| product | reaction energy (kJ/mol) |
|---|---|
| FCCC1=N[C@H]2C=C[C@@H]1C2 | -17 ± 3 |
| N=C(CCF)C1C=CC=C1 | -28 ± 3 |
| FCC=C=NC1C=CCC1 | +39 ± 3 |
| FCC=C=NC1CC=CC1 | +38 ± 3 |
| N#C[C@H](CF)[C@H]1C=CCC1 | -83 ± 3 |
| N#C[C@H](CF)[C@@H]1C=CCC1 | -83 ± 3 |
| N#CC[C@H](F)[C@@H]1C=CCC1 | -97 ± 3 |
| N#CC[C@H](F)[C@H]1C=CCC1 | -95 ± 3 |

* * *

From CP(C)C.N#CCc1cccs1

| product | reaction energy (kJ/mol) |
|---|---|
| CP(C)CC(=N)Cc1cccs1 | -37 ± 4 |